Calculated reactions, lowest barriers found (gas phase, no zero-point energy; reactants and products apart; closed-shell steps only; machine-learned potential)

Reactions of NC1CCONO1

| product | barrier (kJ/mol) | reaction energy (kJ/mol) |
|---|---|---|
| N=CCCO.N=O | 168 ± 2 | 36 ± 9 |
| C=CN.C=O.N=O | 215 ± 2 | 137 ± 2 |
| N=CCCONO | 228 ± 2 | 38 ± 2 |
| N=O.NC1CCO1 | 338 ± 2 | 76 ± 2 |


Reactions of C/N=c1\oc(Cl)cs1.O=CC1NO1

| product | barrier (kJ/mol) | reaction energy (kJ/mol) |
|---|---|---|
| C=N[C@]1([C@@H](O)[C@H]2NO2)OC(Cl)=CS1 | 164 ± 4 | -37 ± 4 |
| C=N[C@]1([C@H](O)[C@H]2NO2)OC(Cl)=CS1 | 169 ± 4 | -34 ± 4 |


Reactions of C=C(O)CCP.CSC(=O)C=O

| product | barrier (kJ/mol) | reaction energy (kJ/mol) |
|---|---|---|
| CSC(=O)C(O)CC(=O)CCP | 43 ± 4 | -135 ± 4 |
| CSC(O)(C=O)CC(=O)CCP | 80 ± 4 | -84 ± 4 |
| CSC(O)(C=O)C/C(O)=C\CP | 138 ± 4 | -51 ± 4 |
| C=C(CCP)OC(O)(C=O)SC | 169 ± 4 | -1 ± 4 |
| CSC(=O)COC/C(O)=C/CP | 172 ± 4 | -34 ± 4 |
| CSC1=COC(O)(CCP)CO1 | 185 ± 4 | -32 ± 4 |


Reactions of C#CS[C@H](O)[C@@H](S)CC

| product | barrier (kJ/mol) | reaction energy (kJ/mol) |
|---|---|---|
| C=C=S.CCC(S)C=O | 121 ± 3 | -2 ± 3 |
| C=C=S.CC/C(S)=C/O | 151 ± 3 | 13 ± 3 |
| CC[C@@H]1SC[C]S[C@@H]1O | 178 ± 3 | 33 ± 3 |
| C#CS.CCC(S)C=O | 178 ± 3 | 64 ± 3 |
| C=C1S[C@H](O)[C@H](CC)S1 | 252 ± 9 | -160 ± 3 |


Reactions of CCBCCC.O/C=N\CO

| product | barrier (kJ/mol) | reaction energy (kJ/mol) |
|---|---|---|
| CCCB(CC)O/C=N\CO.[H][H] | 91 ± 3 | -99 ± 3 |


Reactions of N=C(N)/C=C1\CO1

| product | barrier (kJ/mol) | reaction energy (kJ/mol) |
|---|---|---|
| NC1=CC(=O)CN1 | 56 ± 2 | -196 ± 2 |
| N=C(N)/C=C\C=O | 284 ± 9 | -113 ± 2 |


Reactions of OC1=C(S)C(Cl)CC1

| product | barrier (kJ/mol) | reaction energy (kJ/mol) |
|---|---|---|
| Cl.OC1=CCC=C1S | 140 ± 3 | 87 ± 2 |
| O=C1CC[C@H](Cl)[C@H]1S | 177 ± 2 | -10 ± 2 |
| OC1=CCC(Cl)C1=S.[H][H] | 332 ± 2 | 130 ± 2 |
| CCC(Cl)C(S)=C=O | 373 ± 2 | 70 ± 2 |


Reactions of N=CC(N)NN

| product | barrier (kJ/mol) | reaction energy (kJ/mol) |
|---|---|---|
| N=CC([NH3+])[N-]N | 229 ± 2 | 210 ± 2 |


Reactions of OCC(Br)=C(O)O

| product | barrier (kJ/mol) | reaction energy (kJ/mol) |
|---|---|---|
| C=C(Br)C(=O)O.O | 100 ± 2 | -33 ± 2 |
| O=C(O)C(Br)CO | 212 ± 2 | -95 ± 2 |
| O.O=C=C(Br)CO | 218 ± 2 | 84 ± 2 |
| Br.O=C(O)/C=C/O | 275 ± 2 | -45 ± 2 |


Reactions of C#C[C@H]1C[C@H]1F.O=NCCOP

| product | barrier (kJ/mol) | reaction energy (kJ/mol) |
|---|---|---|
| C=C(O/N=C/COP)[C@H]1C[C@H]1F | 121 ± 4 | -195 ± 4 |


Reactions of CC(F)OC(=O)N=C=O

| product | barrier (kJ/mol) | reaction energy (kJ/mol) |
|---|---|---|
| C=CF.O=C=NC(=O)O | 218 ± 3 | 98 ± 3 |
| CC=O.O=C=NC(=O)F | 247 ± 3 | 80 ± 3 |
| C=COC(=O)N=C=O.F | 270 ± 3 | 88 ± 3 |


Reactions of CC(=O)O/C=N/S

| product | barrier (kJ/mol) | reaction energy (kJ/mol) |
|---|---|---|
| CC(=O)N(S)C=O | 108 ± 2 | -41 ± 2 |
| C=C=O.O=CNS | 174 ± 2 | 103 ± 2 |
| CC(=O)O.[C-]#[N+]S | 192 ± 2 | 91 ± 2 |
| C=C=O.O/C=N/S | 272 ± 2 | 130 ± 2 |
| CC(=O)OCN=S | 286 ± 9 | 80 ± 9 |